Computed reactions and their energies (gas phase, no zero-point energy; products apart; closed-shell steps only)

CC#C[C@@](N)(ON)[C@H](O)CC
* CC=C=C(N)C(O)CC.N=O, energy change 129 ± 9 kJ/mol
* CC#CC(N)ON.CCC=O, energy change 77 ± 3 kJ/mol
* CC1=C[C@@](N)(ON)[C@H](O)CC1, energy change -147 ± 3 kJ/mol